Computed reactions, easiest found (gas phase, no zero-point energy; products apart; from a machine-learned potential, ±0.7 kcal/mol)

{
  "reactant": "C/C=C1/C(F)CCN1CN",
  "reactions_kcal_mol": [
    {
      "product": "C=N.CCC1=NCCC1F",
      "barrier": 45.2,
      "reaction_energy": 15.2
    },
    {
      "product": "C/C=C1\\NCCC1F.C=N",
      "barrier": 60.0,
      "reaction_energy": 20.6
    }
  ]
}